Isomers, calculated energies in kcal/mol (gas phase, electronic energies; best shapes found; from a machine-learned potential, ±0.6 kcal/mol)

CN1CCC(=S)NC1 < C=NCCC(=N)SC < C=NCNC(=C)SC < C=NC[N-]C(=C)[SH+]C
0, 15, 27, 81